Loss of bromomethane, calculated reaction energy and barrier (gas phase, no zero-point energy; products apart; closed-shell steps only; machine-learned potential, ±3 kJ/mol)

(reaction energy, barrier; kJ/mol)
CNCC(Cl)(Br)OC → CBr.CNCC(=O)Cl: -18, 266
NC(=O)C(N)(CO)CBr → CBr.N=C(CO)C(N)=O: 83, 430
CCC(CC=N)OCBr → CBr.CCC(=O)CC=N: 4, 368
CC(CBr)NS → C/C=N\S.CBr: 77, 384